Calculated relative energies of isomers, eV (electronic energies, gas phase; best shapes found; ±0.02 eV)

CC(C)C(C)(C#N)CO < CC(C)C1(C)COC1=N < COC(=N)C(C)=C(C)C
0.00, 0.49, 0.54

---

O=C1CP2OC2C=N1 < O=C1CPC(=O)C=N1 ≈ O=C1CP=C(O)C=N1 < C=NC(=O)CP=C=O < O=C1C=NC2(O)CP12 < C=PC(=O)/C=N\C=O < O=C1CPC(O)=C=N1 < O=C1CN=C2OC2P1
0.00, 0.14, 0.14, 0.47, 0.60, 1.30, 1.69, 2.07